Computed reactions and their energies (gas phase, electronic energies; products apart; from a machine-learned potential)

Reactions of CC(=O)/C=C(\O)CCO
* C/C(O)=C/C(=O)CCO, ΔE -1.7 ± 0.4 kcal/mol

* * *

Reactions of CNC1(C)CCCO1
* C/N=C(\C)CCCO, ΔE 7.2 ± 0.6 kcal/mol
* C=C(CCCO)NC, ΔE 11.6 ± 0.6 kcal/mol
* CC1=CCCO1.CN, ΔE 20.4 ± 0.6 kcal/mol
* CNCCCC(C)=O, ΔE 0.5 ± 0.6 kcal/mol
* C=C1CCCO1.CN, ΔE 22.0 ± 0.6 kcal/mol
* CCCO/C(C)=N/C, ΔE 3.4 ± 0.6 kcal/mol
* C=CCC(C)(O)NC, ΔE 9.7 ± 0.6 kcal/mol
* COCCCC(C)=N, ΔE 11.6 ± 0.6 kcal/mol
* CCCO/C(C)=N\C, ΔE 7.0 ± 0.6 kcal/mol

* * *

Reactions of F[C@H]1N[C@H]1/C=C/Cl
* F/C=[NH+]/[CH-]/C=C/Cl, ΔE 19.9 ± 0.5 kcal/mol
* F/C=[NH+]\[CH-]/C=C/Cl, ΔE 20.3 ± 0.5 kcal/mol
* F[C@@H]1C=C[C@H](Cl)N1, ΔE -31.0 ± 0.5 kcal/mol
* N/C(F)=C/C=C/Cl, ΔE -21.0 ± 0.5 kcal/mol
* Cl/C=C/C1C=N1.F, ΔE 20.9 ± 0.5 kcal/mol
* N=C(/C=C/Cl)CF, ΔE -16.2 ± 0.5 kcal/mol
* C#C[C@@H]1N[C@@H]1F.Cl, ΔE 31.8 ± 0.5 kcal/mol

* * *

Reactions of CS[C@](F)(Cl)[C@H]1CC=N1
* C=C/N=C/C(F)(Cl)SC, ΔE -3.0 ± 0.6 kcal/mol
* C#N.C=CC(F)(Cl)SC, ΔE 1.7 ± 0.6 kcal/mol
* CS[C@@]1(F)N=CC[C@@H]1Cl, ΔE -26.6 ± 0.6 kcal/mol
* CS/C(Cl)=C1\CC=N1.F, ΔE 12.9 ± 0.6 kcal/mol
* CS[C@]1(Cl)N=CC[C@@H]1F, ΔE -24.0 ± 0.6 kcal/mol
* [C-]#[N+][C@H](C)[C@@](F)(Cl)SC, ΔE -5.5 ± 0.6 kcal/mol

* * *

Reactions of O=C/C(O)=C/C(=O)Cc1cccs1
* O=CC(=O)/C=C(\O)Cc1cccs1, ΔE 0.3 ± 0.9 kcal/mol
* C=C1SC=C[C@H]1[C@@](O)(C=O)C=C=O, ΔE 35.7 ± 0.9 kcal/mol
* C=O.O=C=CC(=O)Cc1cccs1, ΔE 29.4 ± 0.9 kcal/mol

* * *

Reactions of CCCC(O)COC(C)=S
* CCC[C@H]1CO[C@](C)(S)O1, ΔE -0.2 ± 0.7 kcal/mol
* C=C(S)OCC(O)CCC, ΔE 17.6 ± 0.7 kcal/mol
* CC[C@H]1[C@@H](O)CO[C@@]1(C)S, ΔE -3.0 ± 0.7 kcal/mol
* CCC/C=C/OC(C)=S.O, ΔE 16.1 ± 0.7 kcal/mol

* * *

Reactions of CC(=O)/C=C(\O)CC#N
* C/C(O)=C/C(=O)CC#N, ΔE -0.5 ± 0.6 kcal/mol
* CC(=O)/C=C(\O)C1C=N1, ΔE 41.7 ± 0.6 kcal/mol

* * *

Reactions of NC/C(O)=C/C(=O)CCF
* NCC(=O)/C=C(\O)CCF, ΔE -1.0 ± 0.7 kcal/mol
* [CH-]=C(O)C[NH2+]C(=O)CCF, ΔE 98.1 ± 0.7 kcal/mol
* NCC#CC(=O)CCF.O, ΔE 44.2 ± 0.7 kcal/mol